Computed reactions and their energies (gas phase, no zero-point energy; reactants and products apart; closed-shell steps only; machine-learned potential)

product, reaction energy (kcal/mol)

Reactions of CC1=C2[C@@H](C)N[C@H]2C1
C=C(C)C1=CNC1C	-34.5 ± 0.6  (ring opening)
CC1=C2[C@@H](C)[NH2+][C@H]2[CH-]1	37.2 ± 0.6  (hydrogen shift)
C[C@H]1C[C@@H]2N3[C@H](C)[C@@]123	-2.5 ± 0.6

Reactions of C#CCN=C=S.CC(=O)O
C#CCNC(=S)OC(C)=O	-8.3 ± 0.7  (addition)
C#CC/N=C(/S)OC(C)=O	5.4 ± 0.7  (addition)
C=C(CN=C=S)OC(C)=O	-30.8 ± 0.7  (addition)
C#CCNC(=S)OC(=C)O	11.5 ± 0.7  (addition)
CC(O)OC=C=CN=C=S	8.1 ± 0.7  (addition)

Reactions of CCCN=C=S.CCO
CCC/N=C(/S)OCC	-0.5 ± 0.6  (addition)

Reactions of N#C[C@H]1C[C@H]1F
N#C/C=C\CF	-9.1 ± 0.4
C=C(F)CC#N	-11.8 ± 0.4
C=CC(F)C#N	-3.6 ± 0.4
C=C(C#N)CF	-9.2 ± 0.4
FC1C=C=NC1	59.3 ± 2.0  ([1,3] shift of a group)
FC1CC=C=N1	55.9 ± 2.0  ([1,3] shift of a group)
F.N#CC1C=C1	33.4 ± 0.4  (loss of hydrogen fluoride)
N=C1[C@H]2[C@@H](F)[C@@H]12	34.6 ± 0.5

Reactions of CN(C)CN=C=S.CS
CS/C(S)=N\CN(C)C	-1.3 ± 0.6  (addition)

Reactions of S=C=NCc1ccc(Cl)cc1
C=C1C=CC(Cl)=CC1SC#N	31.1 ± 0.8  ([3,3] sigmatropic shift)
S=C=N[C@@H]1[C@H]2C=C(Cl)C=C[C@H]21	35.2 ± 0.8
S=C1N=C[C@H]2C=CC(Cl)=C[C@H]12	38.9 ± 0.8
S=C1N=C[C@H]2C=CC(Cl)=C[C@@H]12	29.5 ± 0.8